Addition, calculated reaction energy and barrier (gas phase, no zero-point energy; relative to separate molecules; closed-shell steps only; from a machine-learned potential)

reaction energy, barrier in kcal/mol
B/C(C)=C(\C)S.C1=NN2OC=C2C1 | B[C@](C)(C(C)=S)[C@]12CC=NN1OC2 | -36.7 ± 0.9 | 26.4 ± 0.9
N=C1C=NC=N1.O=C(O)NC=S | N=C1N=CNC1S/C=N\C(=O)O | -12.7 ± 0.8 | 31.0 ± 0.8
C=CC(C)(C)P.CC/C=C/CF | CCC(/C=C/F)CCC(C)(C)P | -23.1 ± 0.8 | 37.0 ± 0.8
C/C=N/C#CBr.CN1NC=C1Cl | C=CN(C#CBr)C1(Cl)CNN1C | -20.0 ± 0.8 | 33.5 ± 0.9
C/C=N/C#CBr.CN1NC=C1Cl | CCN(C#CBr)C1(Cl)C=NN1C | -21.6 ± 0.8 | 37.3 ± 0.8
C=C=C/C=C/O.C[C@]12CN1[C@H]2F | C=C(/C=C\CO)[C@@]1(F)N2C[C@@]21C | -32.1 ± 0.8 | 54.3 ± 0.9
Br/C=C\C1=CC1.CC(Br)C=O | C[C@H](Br)C(=O)[C@H]1C/C1=C/CBr | -46.3 ± 0.8 | 40.4 ± 0.8
O=C1CSNS1.O=CC1=NNCC1 | O=C1SNSC1N1NCC/C1=C/O | 3.2 ± 0.9 | 47.5 ± 1.0
CC(S)SC=O.N/C=C(\N)CCl | C[C@H](S)S[C@@H](O)[C@@H](N)/C(N)=C/Cl | -7.5 ± 0.8 | 32.9 ± 0.8
C/C=N/SC.N=CC(=O)F | C=CN(SC)C(O)(F)C=N | 0.7 ± 0.7 | 32.1 ± 0.7
C#CCB(C)O.F[C@H]1N[C@@H]1N=S | CB(O)C/C=C/S/N=C1\NC1F | -39.1 ± 2.2 | 21.5 ± 2.2
CC(S)SC=O.N/C=C(\N)CCl | C[C@H](S)S[C@@H](O)N/C(=C\N)CCl | -4.9 ± 0.8 | 32.5 ± 0.9
C#CNC(F)P.C=CO[SiH2]C | C=C(C[C]NC(F)P)O[SiH2]C | -12.1 ± 0.8 | 59.7 ± 0.8
C/C(Br)=C\O.N=c1ccos1 | C[C@](Br)(C=O)[C@H]1CC(=N)SO1 | -26.6 ± 0.8 | 26.9 ± 0.8
N#CC=C=CO.O=C(Cl)C(O)Br | N#C/C=C(\C=O)[C@](O)(Cl)[C@H](O)Br | -34.3 ± 0.8 | 13.2 ± 0.9
O=C=C1N=C[C]N1.OC(P)=C=CS | O=C(P)C(=C\S)/C(O)=C1/N=C[C]N1 | -57.0 ± 0.9 | 0.3 ± 0.9
BCC(C)=N.CCC(O)=S | BCC(C)(N)S/C(O)=C\C | -7.3 ± 0.7 | 22.7 ± 0.7
BrC1=C[C@H]2C[C@@H]12.O=C(Br)C#CO | O=C=C(C(=O)Br)[C@H]1[C@H](Br)[C@@H]2C[C@@H]21 | -78.8 ± 0.8 | 4.1 ± 0.8
C/N=N/C1CO1.NCPC#CO | CN(NC1CO1)C(=C=O)PCN | -35.8 ± 0.8 | 5.5 ± 0.8
C=CCCCF.CP1C=NC1Cl | CP1C(Cl)=NC1CCCCCF | -31.9 ± 0.8 | 29.6 ± 0.8
O/C=C(/O)CCl.O=C=NC#CF | O=C=N/C=C(\F)C(O)(C=O)CCl | -71.9 ± 0.8 | 18.6 ± 0.8
N=C=N/C=N/N.OCC(O)CS | N/N=C/N=C(/N)SCC(O)CO | -28.4 ± 0.8 | 32.3 ± 0.8
CO/C=C1\CO1.NPC(O)(F)S | COC[C@]1(P(N)[C@](O)(F)S)CO1 | -40.3 ± 0.8 | 45.5 ± 0.9
C/N=C\CCN.CC(C)(S)CO | CN[C@H](CCN)C[C@@](C)(S)CO | -20.8 ± 0.8 | 87.6 ± 0.8
C/C=N/C#CBr.CN1NC=C1Cl | CC(N=C=[C-]Br)[NH+]1C=C(Cl)N1C | 15.7 ± 0.8 | 17.6 ± 0.8